Easiest reactions found, calculated (gas phase, no zero-point energy; reactants and products apart; closed-shell steps only)

**C[C@@H]1CO[C@](O)(C#CCl)C1**
  CC(CO)CC(=O)C#CCl   barrier 41 ± 1 kcal/mol, ΔE = +3 ± 1 kcal/mol
  CC(C=O)CC(O)=C=CCl   barrier 46 ± 1 kcal/mol, ΔE = -6 ± 1 kcal/mol
  CC(C)COC(=O)C#CCl   barrier 83 ± 1 kcal/mol, ΔE = -6 ± 1 kcal/mol

* * *

**CC1BN(C)C1.FC1C=NCO1**
  CC1C[N+]2(C)[BH-]1N1COC(F)C12   barrier 24 ± 1 kcal/mol, ΔE = -8 ± 1 kcal/mol  ([2+2] cycloaddition)

* * *

**C/C=C(\OC)C(=O)SF**
  C/C=C(/F)OC.O=C=S   barrier 56 ± 2 kcal/mol, ΔE = -20 ± 1 kcal/mol
  CO[C@@]1([C@@H](C)F)SC1=O   barrier 57 ± 2 kcal/mol, ΔE = -6 ± 1 kcal/mol
  C=C/C(OC)=C(\O)SF   barrier 80 ± 1 kcal/mol, ΔE = +19 ± 1 kcal/mol  ([1,5] hydrogen shift)

* * *

**CN1CCO[C@@H](CO)[C@@]1(C)O**
  CNCCOC(CO)C(C)=O   barrier 39 ± 1 kcal/mol, ΔE = +8 ± 1 kcal/mol